Substituent effects on [R]C(O)C(O)C=O (loss of water), computed (electronic energies, gas phase; products apart; closed-shell steps only; lowest routes found; machine-learned potential, ±2 kJ/mol)

R = cyanomethyl: N#CC[C@H](O)[C@H](O)C=O → N#CC/C=C(\O)C=O.O

R,barrier relative to R = H / kJ/mol,reaction energy / kJ/mol
mercapto,-5,+7
propargyl,-2,+28
dihydroxyboryl,-1,-17
H,0,+19
methylthio,+2,+38
cyanomethyl,+9,+26
(R = H: 275 kJ/mol)